Loss of formic acid, calculated (gas phase, no zero-point energy; products apart; closed-shell steps only)

(barrier, reaction energy; kcal/mol)
CC(=O)OC=O>>C=C=O.O=CO  38.7 ± 0.2  +24.7 ± 0.2
C=CPC#CCOCO>>C=C=CPC=C.O=CO  44.7 ± 0.6  -10.1 ± 0.7
CN(C)COC(=O)O>>CN(C)C=O.O=CO  70.9 ± 0.6  +5.8 ± 0.6
O=C(O)OC[SiH3]>>C1O[SiH2]1.O=CO  71.2 ± 0.4  +20.6 ± 0.4
O=C(O)OCc1cccs1>>O=CO.O=Cc1cccs1  88.1 ± 0.7  +18.4 ± 0.7
O=C(O)OCc1ccc(Cl)cc1>>O=CO.O=Cc1ccc(Cl)cc1  88.6 ± 0.8  +19.3 ± 0.8